Isomers, calculated energies in kJ/mol (gas phase, electronic energies; best shapes found; ±3 kJ/mol)

CN/C=C(/S)CSS < CNCC(=S)CSS < CNCC1(S)CS1=S
0, 8, 66

C[C@@H]1C(F)=CC(=O)[C@H]1S < OC1=CSCC=C(F)C1 < C=C/C(F)=C\C(O)=C/S < C=CC(F)/C=C(/O)C=S < C=C=C(F)/C=C(/O)CS
0, 73, 124, 126, 199